[1,4] hydrogen shift, calculated (gas phase, no zero-point energy; closed-shell steps only; ±3 kJ/mol)

(barrier, reaction energy; kJ/mol)
COC(C)(N)C(=C=O)OS | COC(C)(N)/C(C=O)=[O+]/[S-] | 117 | 52
C=C(CC)N1CC=C(C)C1 | CC/C(C)=[N+]1/[CH-]C=C(C)C1 | 306 | 91
C=N/C(C)=C\O | C=[NH+]/C(C)=C\[O-] | 73 | 37
C/C=C(\C)C(=S)C#CNS | C/C=C(\C)C(=S)C=C=[NH+][S-] | 186 | 22
C=C(NC)/C(C)=N/SC | C=C([N-]SC)/C(C)=[NH+]/C | 257 | 128
COC(=N)N(O)[SiH3] | CO/C(N)=[N+](/O)[SiH2-] | 300 | 121